Easiest reactions found, calculated (gas phase, no zero-point energy; reactants and products apart; machine-learned potential, ±0.8 kcal/mol)

Reactant: CO.COP(=O)(O)O
Product: COP(O)(O)(O)OC
Barrier: 23.8 kcal/mol
Reaction energy: 4.3 kcal/mol

Reactant: CO.COP(=O)(O)O
Product: COP(O)(O)(O)CO
Barrier: 53.3 kcal/mol
Reaction energy: 20.0 kcal/mol

Reactant: CO.COP(=O)(O)O
Product: COP(=O)(O)OC.O
Barrier: 64.5 kcal/mol
Reaction energy: -2.9 kcal/mol

---

Reactant: COO.O=P(O)(O)OCOC(F)(F)F
Product: COOP(O)(O)(O)OCOC(F)(F)F
Barrier: 18.3 kcal/mol
Reaction energy: 1.1 kcal/mol

---

Reactant: C=COC.O=P(O)(O)OCOC(F)(F)F
Product: COC(C)OP(=O)(O)OCOC(F)(F)F
Barrier: 13.5 kcal/mol
Reaction energy: -19.9 kcal/mol

---

Reactant: C=COC.O=P(O)(O)OCS
Product: COC(C)OP(=O)(O)OCS
Barrier: 16.7 kcal/mol
Reaction energy: -16.5 kcal/mol

Reactant: C=COC.O=P(O)(O)OCS
Product: COC(C)SCOP(=O)(O)O
Barrier: 38.6 kcal/mol
Reaction energy: -25.8 kcal/mol

Reactant: C=COC.O=P(O)(O)OCS
Product: COCCOP(=O)(O)OCS
Barrier: 41.0 kcal/mol
Reaction energy: -9.6 kcal/mol